[1,3] hydrogen shift, calculated barrier and reaction energy (gas phase, no zero-point energy; closed-shell steps only; from a machine-learned potential)

barrier, reaction energy in kcal/mol
C=C[C@](C)(N)[C@H](C)F>>C=CC(C)([NH3+])[C-](C)F  73.6 ± 0.6  70.9 ± 0.6
C=C(NC)N(C)OC>>C/N=C(/C)N(C)OC  56.1 ± 0.6  -1.8 ± 0.6
C[C@H](N)C[C@@H](C)C(=N)O>>C/C(CC(C)N)=C(/N)O  74.5 ± 0.6  11.0 ± 0.6
C=C(O)C1=C(C)OC1=C>>C=C1OC(C)=C1C(C)=O  53.9 ± 0.4  -12.4 ± 0.4
C=C[C@](C)(N)[C@H](C)F>>C=[C-][C@](C)([NH3+])[C@H](C)F  68.2 ± 0.6  66.7 ± 0.6
C[C@]1(F)C[C@]1(F)/C(O)=C\N>>C[C@]1(F)C[C@]1(F)C(=O)CN  62.0 ± 0.7  -11.0 ± 0.7
CC/N=C/C(NO)SC>>CCN/C=C(/NO)SC  67.5 ± 0.6  1.9 ± 0.6
CC/C(O)=N/C#CO>>C/C=C(\O)NC#CO  71.6 ± 0.6  16.7 ± 0.6
BC#C[C@H](C)[C@H](S)NSC>>BC#C[C@H](C)[C@H]([S-])[NH2+]SC  39.0 ± 0.7  26.8 ± 0.7
CC1(N=N)CNC1=O>>CC1(N=N)CN=C1O  64.7 ± 0.6  16.2 ± 0.6
C=C=C=CC(=C=C)CCC>>C=C=C=C/C(C=C)=C\CC  70.3 ± 0.4  -10.8 ± 0.4
O=C1NCOC1=S>>OC1=NCOC1=S  52.0 ± 0.5  2.6 ± 0.5
CC1NC(=N)CC1=O>>CC1N=C(N)CC1=O  48.5 ± 0.6  -2.9 ± 0.6
C[C@H](N)C[C@@H](C)C(=N)O>>C[C@H](N)C[C@@H](C)C(N)=O  37.3 ± 0.6  -11.2 ± 0.6
CC(C)[SiH](C=S)PO>>CC(C)/[Si](=C/S)PO  51.3 ± 2.1  12.5 ± 0.6